Substituent effects on [R]C=CC=C with hydrogen cyanide (addition), computed (gas phase, electronic energies; relative to separate molecules; lowest routes found; machine-learned potential, ±0.6 kcal/mol)

R = trifluoromethoxy: C#N.C=C/C=C/OC(F)(F)F → N=CCC=C=COC(F)(F)F

barrier, reaction energy (kcal/mol)
trifluoromethoxy: 45.5, 9.2
isopropyl: 45.3, 5.2
H: 45.0, 5.0
cyanomethyl: 46.6, 6.8
trimethylsilyl: 44.5, 1.3